Computed reactions, easiest found (gas phase, no zero-point energy; products apart; closed-shell steps only; machine-learned potential, ±0.8 kcal/mol)

reaction, barrier, reaction energy (kcal/mol)
NCC(CCCO)c1ccco1 >> C=C(CCCO)c1ccco1.N  69.8  11.3
NCC(CCCO)c1ccco1 >> NC[C@@H]1C[C@@H](CO)[C@]12C=CCO2  78.5  18.9
NCC(CCCO)c1ccco1 >> NC/C(=C/C=C\C=O)CCCO  87.5  16.3
NCC(CCCO)c1ccco1 >> NCC(C=C=CC=O)CCCO  95.0  30.3